[R]CC(Br)C(N)=O (loss of hydrogen bromide): calculated barriers against R (gas phase, electronic energies; products apart; closed-shell steps only; lowest routes found; from a machine-learned potential, ±0.03 eV)

R = aminomethyl: NCCC(Br)C(N)=O → Br.NC/C=C/C(N)=O

| R | barrier relative to R = H (eV) | reaction energy (eV) |
|---|---|---|
| chloromethyl | 0.08 | 0.86 |
| H | 0.00 | 0.93 |
| mercapto | 0.14 | 0.79 |
| difluoromethyl | 0.16 | 0.92 |
| aminomethyl | -0.06 | 0.88 |
| tert-butyl | -0.23 | 0.72 |
(R = H: 2.37 eV)